Computed reactions, easiest found (gas phase, no zero-point energy; reactants and products apart; closed-shell steps only; machine-learned potential)

Reactions of C=NC(/C=C/C)C(=C)N
→ C=N[C@@H]1C(=N)C[C@H]1CC: barrier 59 ± 1 kcal/mol, energy change 1 ± 1 kcal/mol
→ C/C=C/C1NCCC1=N: barrier 61 ± 2 kcal/mol, energy change -15 ± 1 kcal/mol
→ C=C1NCNC1/C=C/C: barrier 61 ± 1 kcal/mol, energy change -9 ± 1 kcal/mol
→ C/C=C/C=N/C.C=C=N: barrier 62 ± 1 kcal/mol, energy change 23 ± 1 kcal/mol
→ C/C=C/C=N\C.C=C=N: barrier 66 ± 1 kcal/mol, energy change 26 ± 1 kcal/mol
→ C#CN.C/C=C/C=N/C: barrier 68 ± 1 kcal/mol, energy change 37 ± 1 kcal/mol
→ C=N[C@@]1(/C=C/C)C[C@@H]1N: barrier 70 ± 1 kcal/mol, energy change 12 ± 1 kcal/mol
→ C=N[C@@H]1[C@H]2[C@H](C)C[C@]21N: barrier 72 ± 2 kcal/mol, energy change 13 ± 1 kcal/mol


Reactions of CS/C=C1\CC2CN2C1
→ C=C(CSC)CC1C=N1: barrier 63 ± 1 kcal/mol, energy change 21 ± 1 kcal/mol
→ C.S=CC1=CC2CN2C1: barrier 70 ± 1 kcal/mol, energy change 14 ± 1 kcal/mol


Reactions of C/N=N/C(C)O.FC1(Br)C=CC1
→ C/C(O)=N/N(C)[C@@H]1CC[C@@]1(F)Br: barrier 28 ± 1 kcal/mol, energy change -37 ± 1 kcal/mol


Reactions of C/C(O)=C\C(C)C
→ CC(=O)CC(C)C: barrier 57 ± 1 kcal/mol, energy change -12 ± 1 kcal/mol
→ CC#CC(C)C.O: barrier 84 ± 1 kcal/mol, energy change 26 ± 1 kcal/mol
→ C=C=CC(C)C.O: barrier 85 ± 1 kcal/mol, energy change 29 ± 1 kcal/mol
→ C.C=C(O)/C=C\C: barrier 86 ± 1 kcal/mol, energy change 20 ± 1 kcal/mol
→ C.CC(C)C=C=O: barrier 92 ± 1 kcal/mol, energy change 15 ± 1 kcal/mol